Easiest reactions found, calculated (gas phase, no zero-point energy; products apart; closed-shell steps only; machine-learned potential)

# C=C(CF)NOOC
1. COO/N=C(/C)CF; barrier 2.61 ± 0.03 eV; reaction energy -0.41 ± 0.02 eV
2. C=C=NOOC.CF; barrier 4.64 ± 0.09 eV; reaction energy 1.47 ± 0.02 eV